Computed reactions and their energies (gas phase, no zero-point energy; products apart; ±0.6 kcal/mol)

{"reactant": "CC/C=C(\\C)C(C)(C)Br", "reactions_kcal_mol": [{"product": "Br.C=C(C)/C(C)=C/CC", "reaction_energy": 19.2, "type": "loss of hydrogen bromide"}, {"product": "CC/C=C(\\C)C(C)CBr", "reaction_energy": 3.1}, {"product": "CC#CCC.CC(C)Br", "reaction_energy": 33.1}]}